Easiest reactions found, calculated (electronic energies, gas phase; products apart; closed-shell steps only)

{
 "reactant": "O=[N+]([O-])C(Br)CO",
 "reactions_kcal_mol": [
  {
   "product": "C=O.[O-]/[N+](O)=C\\Br",
   "barrier": 45.5,
   "reaction_energy": 36.0,
   "error": 0.5,
   "type": "loss of formaldehyde"
  },
  {
   "product": "C=O.[O-]/[N+](O)=C/Br",
   "barrier": 49.1,
   "reaction_energy": 37.3,
   "error": 0.5,
   "type": "loss of formaldehyde"
  },
  {
   "product": "O/C=C\\Br.O=NO",
   "barrier": 54.1,
   "reaction_energy": 10.3,
   "error": 0.5
  },
  {
   "product": "O/C=C/Br.O=NO",
   "barrier": 54.3,
   "reaction_energy": 14.8,
   "error": 0.5
  },
  {
   "product": "[O-]/[N+](O)=C(\\Br)CO",
   "barrier": 63.4,
   "reaction_energy": 15.4,
   "error": 0.5,
   "type": "[1,3] hydrogen shift"
  },
  {
   "product": "O=NOC(Br)CO",
   "barrier": 63.9,
   "reaction_energy": -0.8,
   "error": 0.5,
   "type": "[1,2] shift of a group"
  },
  {
   "product": "[O-]/[N+](O)=C(/Br)CO",
   "barrier": 67.1,
   "reaction_energy": 13.4,
   "error": 0.5,
   "type": "[1,3] hydrogen shift"
  }
 ]
}
{
 "reactant": "CO[C@@H](Cl)[C@@](C)(S)Cl",
 "reactions_kcal_mol": [
  {
   "product": "COC(Cl)[C-](C)[SH+]Cl",
   "barrier": 44.1,
   "reaction_energy": 30.2,
   "error": 0.6,
   "type": "[1,2] shift of a group"
  },
  {
   "product": "COC(Cl)C(C)=S.Cl",
   "barrier": 47.0,
   "reaction_energy": 12.6,
   "error": 0.6,
   "type": "loss of hydrogen chloride"
  },
  {
   "product": "C.COC(Cl)C(=S)Cl",
   "barrier": 88.5,
   "reaction_energy": 19.8,
   "error": 2.1,
   "type": "loss of methane"
  }
 ]
}
{
 "reactant": "CC(=O)O[C@@H]1C=CC2=CC=C[C@@H]21",
 "reactions_kcal_mol": [
  {
   "product": "CC(=O)OC1C=CC2=C1CC=C2",
   "barrier": 29.9,
   "reaction_energy": 0.7,
   "error": 0.5,
   "type": "[1,5] hydrogen shift"
  },
  {
   "product": "C1=CC2=CC=CC2=C1.CC(=O)O",
   "barrier": 61.6,
   "reaction_energy": 14.6,
   "error": 0.6,
   "type": "loss of acetic acid"
  },
  {
   "product": "O=C1C[C@H]2C=C[C@@H]3C=C[C@@H](O1)[C@H]32",
   "barrier": 73.4,
   "reaction_energy": 10.2,
   "error": 0.5
  }
 ]
}
{
 "reactant": "CCB1C(OC#COC)N1C",
 "reactions_kcal_mol": [
  {
   "product": "CC[BH-]1C(OC#COC)=[N+]1C",
   "barrier": 58.4,
   "reaction_energy": 16.9,
   "error": 0.8,
   "type": "[1,2] hydrogen shift"
  },
  {
   "product": "CC[B-]1=C(OC=C=[O+]C)N1C",
   "barrier": 62.9,
   "reaction_energy": 47.5,
   "error": 2.1,
   "type": "[1,3] hydrogen shift"
  }
 ]
}
{
 "reactant": "PC1CNCC2=C1OCOC2",
 "reactions_kcal_mol": [
  {
   "product": "C=C1CNCC(P)C1=O.C=O",
   "barrier": 37.5,
   "reaction_energy": 17.8,
   "error": 0.8,
   "type": "retro-[4+2] cycloaddition"
  },
  {
   "product": "C1OC[C@@H]2CNC[C@H]3P[C@@]23O1",
   "barrier": 61.8,
   "reaction_energy": 7.3,
   "error": 0.8
  },
  {
   "product": "OCOCC1=C=C(P)CNC1",
   "barrier": 86.1,
   "reaction_energy": 52.3,
   "error": 0.8
  },
  {
   "product": "P[C@@H]1CNC[C@]23CO[C@H]2O[C@@H]13",
   "barrier": 88.3,
   "reaction_energy": 37.1,
   "error": 2.1
  },
  {
   "product": "C=NCC(P)C1=CCOCO1",
   "barrier": 98.1,
   "reaction_energy": 17.2,
   "error": 0.8
  },
  {
   "product": "C=NCC1=C(CP)OCOC1",
   "barrier": 107.5,
   "reaction_energy": 16.9,
   "error": 0.8
  }
 ]
}
{
 "reactant": "C=C(OC)C(O)/C(F)=C\\O",
 "reactions_kcal_mol": [
  {
   "product": "C=COC.O=C/C(F)=C/O",
   "barrier": 60.6,
   "reaction_energy": 12.7,
   "error": 0.7
  },
  {
   "product": "CO[C@@]12C[C@H](O)[C@]1(F)[C@@H]2O",
   "barrier": 63.6,
   "reaction_energy": 16.1,
   "error": 0.7
  }
 ]
}